Easiest reactions found, calculated (gas phase, no zero-point energy; reactants and products apart; from a machine-learned potential)

C#[N+][O-].NCC(=O)O
1. O=C(O)CN/C=N\O; ΔE -32 ± 1 kcal/mol   activation energy 20 ± 1 kcal/mol
2. NCC1(O)OC=NO1; ΔE -25 ± 1 kcal/mol   activation energy 23 ± 1 kcal/mol
3. NCC(=O)O/N=C\O; ΔE -27 ± 1 kcal/mol   activation energy 41 ± 1 kcal/mol
4. C#N.NCC(=O)[OH+][O-]; ΔE 76 ± 1 kcal/mol   activation energy 70 ± 1 kcal/mol

---

C#[N+][O-].CC(=O)CN
1. CC(=O)CN/C=N\O; ΔE -35 ± 1 kcal/mol   activation energy 16 ± 1 kcal/mol
2. CC1(CN)OC=NO1; ΔE -35 ± 1 kcal/mol   activation energy 16 ± 1 kcal/mol

---

C#[N+][O-].CC(C)CN
1. CC(C)CN/C=N\O; ΔE -34 ± 1 kcal/mol   activation energy 16 ± 1 kcal/mol
2. CC(C)C(N)/C=N\O; ΔE -35 ± 1 kcal/mol   activation energy 47 ± 1 kcal/mol
3. CC(CN)C/C=N\O; ΔE -33 ± 1 kcal/mol   activation energy 48 ± 1 kcal/mol
4. C=CC.C=NOCN; ΔE -5 ± 1 kcal/mol   activation energy 62 ± 2 kcal/mol

---

C#[N+][O-].NCc1ccc(N)cc1
1. NC[C@@]12C=CC(N)=C[C@@H]1ON=C2; ΔE -14 ± 1 kcal/mol   activation energy 20 ± 1 kcal/mol